Loss of nitrogen, calculated barrier and reaction energy (gas phase, no zero-point energy; products apart; closed-shell steps only)

(barrier, reaction energy; kcal/mol)
FC1N=N[C]S1>>FC1[C]S1.N#N  46.9 ± 0.4  -41.5 ± 0.4
[N-]=[N+]=NC(=O)CCCN>>N#N.[O-]C1=N[NH2+]CCC1  37.8 ± 0.7  -11.7 ± 0.6
C/N=N\C=C(C)C>>CC=C(C)C.N#N  60.9 ± 2.1  -59.5 ± 0.5
C=CC(C)(N=N)C(C)C>>C/C=C(\C)C(C)C.N#N  10.3 ± 0.6  -55.5 ± 0.7
CC(=O)NCCN=[N+]=[N-]>>C=NCNC(C)=O.N#N  43.3 ± 2.1  -44.1 ± 0.6
CC(=O)NCCN=[N+]=[N-]>>CC(=O)NCC=N.N#N  42.2 ± 2.1  -52.7 ± 0.6